Lowest calculated barriers found (gas phase, electronic energies; reactants and products apart)

reaction, barrier, reaction energy (kJ/mol)
C=NC(C=O)N=C=S>>N#CSC/N=C/C=O,114 ± 2,10 ± 2
C=NC(C=O)N=C=S>>S=C=NC1C=NCO1,156 ± 2,-37 ± 2
C=NC(C=O)N=C=S>>C=N/C=C/OSC#N,188 ± 2,129 ± 2
C=NC(C=O)N=C=S>>C=NC1=NC(=S)OC1,195 ± 2,-17 ± 2
C=NC(C=O)N=C=S>>C#N.O=C/C=N\C=S,225 ± 2,97 ± 2
C=NC(C=O)N=C=S>>S=C=NC1=NCOC1,230 ± 2,-45 ± 2
C=CC1(F)CN(N)C1=C=O>>C=CC1(F)CN=C1C(N)=O,168 ± 3,-226 ± 3
CN1O[SiH]1N.OCOCCF>>C=O.CN[SiH](N)O.O=CCF,129 ± 9,-223 ± 3